Calculated relative energies of isomers, kcal/mol (gas phase, electronic energies; best shapes found; ±0.6 kcal/mol)

CCC/N=[NH+]/[C-](C#N)CO < CCC/N=N/C(=C=N)CO < CC/C=N/NC(=C=N)CO
0.0, 7.2, 11.1

CC1=NCC1OC(=O)C#CCl < C=C/C(C)=N/OC(=O)C#CCl < CC1=CCN1OC(=O)C#CCl < C=C1[C@@H]2CN1O[C@@]2(O)C#CCl
0.0, 18.8, 40.0, 57.6

C=C1CC=C(O)N1C=O < C[C@@]12C[C@@H]1C(=O)N2C=O < C/C(CC=C=O)=N\C=O < C=C1CC1C(=O)/N=C/O
0.0, 13.2, 16.0, 28.0

SC1CCCO1 < CCCOC=S < C=CCC(O)S < OCC/C=C/S < OCCCC=S
0.0, 3.0, 8.6, 10.4, 10.8